Lowest calculated barriers found (gas phase, electronic energies; products apart; machine-learned potential, ±0.5 kcal/mol)

Reactions of C=C(NC)N(C)PC
1. C/N=C(\C)NC.C=P; Ea = 42.8 kcal/mol; ΔE = 22.9 kcal/mol
2. CNC1(C)N(C)P1C; Ea = 53.0 kcal/mol; ΔE = 4.4 kcal/mol
3. C/N=C(/C)N(C)PC; Ea = 54.4 kcal/mol; ΔE = -3.4 kcal/mol

Reactions of C=C1SC=NC1=S
1. C1=NC2=C(CS2)S1; Ea = 32.8 kcal/mol; ΔE = 7.1 kcal/mol
2. [C-]#[N+]C(=S)C(=C)S; Ea = 65.3 kcal/mol; ΔE = 31.1 kcal/mol
3. C=C1S[C]NC1=S; Ea = 75.4 kcal/mol; ΔE = 21.9 kcal/mol
4. S=C1CC=NC1=S; Ea = 87.3 kcal/mol; ΔE = 8.8 kcal/mol